Dissociation, calculated barrier and reaction energy (gas phase, electronic energies; products in contact; machine-learned potential)

barrier, reaction energy in kJ/mol
[NH+]#CCc1ccco1 → C=C1C=CC=[O+]1.[C-]#[NH+]: 100 ± 2, 93 ± 2
[NH+]#CCCN → C=C=N.C=[NH2+]: 77 ± 1, 72 ± 1
CSC([O-])(O)CBr → CSC(=O)O.[CH2-]Br: 181 ± 2, 170 ± 2
C=C1NN(ON)C2=CC12 → C=C1[NH+]=NC2=CC12.N[O-]: 48 ± 9, 23 ± 9